Isomers by computed energy, kJ/mol (electronic energies, gas phase; best shapes found; machine-learned potential, ±3 kJ/mol)

isomer,energy
CCC1=C(C(=O)F)SC1,0
C=C(CC)C(=S)C(=O)F,13
O/C(F)=C1/SCC12CC2,140
CCC1=C[SH+]/C1=C(\[O-])F,187